Computed activation energies (gas phase, electronic energies; relative to separate molecules; closed-shell steps only; machine-learned potential, ±0.6 kcal/mol)

**C=C/C=C\OC.S/C=C\CCl**

| product | barrier (kcal/mol) |
|---|---|
| CO/C=C\[C@H](C)[C@H](C=S)CCl | 22 |
| C=C[C@H](COC)[C@H](C=S)CCl | 28 |
| CO/C=C\[C@H](C)[C@H](S)/C=C/Cl | 35 |
| C=C=C[C@H](OC)[C@H](CS)CCl | 48 |

**Cl/C=C\CCl.NN**

| product | barrier (kcal/mol) |
|---|---|
| NNC(Cl)CCCl | 42 |
| NNC(CCl)CCl | 46 |

**CC=C=C(Cl)CC(C)=O**

| product | barrier (kcal/mol) |
|---|---|
| CC#C[C@]1(Cl)C[C@]1(C)O | 48 |
| CC=C=C(Cl)/C=C(\C)O | 65 |

**C/C=C\CCl.C=COC**

| product | barrier (kcal/mol) |
|---|---|
| CO[C@H](C)[C@H](C)/C=C\Cl | 42 |
| COCCC(C)/C=C/Cl | 44 |
| C=CC(CCl)CCOC | 45 |
| C=C[C@H](C)[C@H](CCl)OC | 50 |
| CO[C@@H]1C[C@H](C)[C@H](Cl)C1 | 69 |

**C=C=C1CCC=C=C1O**

| product | barrier (kcal/mol) |
|---|---|
| CC#CCCC=C=C=O | 33 |

**CCO.NC/C=C/CCl**

| product | barrier (kcal/mol) |
|---|---|
| CCOC(CCl)CCN | 55 |
| CC[C@H](CCl)[C@H](O)CN | 82 |
| C[C@H](O)[C@H](CN)CCCl | 82 |